Ring opening, calculated reaction energy and barrier (gas phase, no zero-point energy; from a machine-learned potential)

reaction energy, barrier in kcal/mol
NCC1=C(N)N(Br)S1 → NCC(=S)/C(N)=N/Br: -32 ± 1, 11 ± 2
C/C(Br)=C/C1(C)C=CS1 → C/C(Br)=C/C(C)=C/C=S: -8 ± 1, 24 ± 1
NC1=CNC1N=O → N=C/C(N)=C\N=O: -32 ± 1, 26 ± 1
CC1=C(NC(=O)CS)NN1 → CC(=N)C(=N)NC(=O)CS: -46 ± 1, 26 ± 1
CC#CC1=C(C)CO1 → C=C(C)C(=O)C#CC: -26 ± 1, 29 ± 1
C1=CC2(C1)OCS2 → C=C/C=C1/OCS1: -14 ± 1, 31 ± 1
O=C1C=NC1 → C=NC=C=O: +1 ± 1, 31 ± 1
C/N=C1\C(F)=CC1(C)N=O → CN=C=C(F)/C=C(\C)N=O: +2 ± 1, 36 ± 2
CBC[SiH2]C1(Cl)CN1 → [CH2-]/[NH+]=C(/Cl)[SiH2]CBC: +19 ± 1, 37 ± 1
CCN1CC(N)=C1C → C=C(N)/C(C)=N\CC: -17 ± 1, 38 ± 1
CC[C@@H]1CN[C@@]12C=CC2 → C=C/C=C1\NCC1CC: -15 ± 1, 38 ± 1
COC1(Cl)CS1 → C/[O+]=C(\Cl)C[S-]: +47 ± 2, 48 ± 2